Easiest reactions found, calculated (electronic energies, gas phase; products apart; closed-shell steps only; from a machine-learned potential)

Start: NCC(O)[SiH3]
- NCC[SiH2]O: barrier 57 ± 1 kcal/mol; energy change -49 ± 1 kcal/mol
- OC1CN[SiH2]1.[H][H]: barrier 62 ± 1 kcal/mol; energy change 18 ± 1 kcal/mol
- NCC1O[SiH2]1.[H][H]: barrier 64 ± 1 kcal/mol; energy change 21 ± 1 kcal/mol
- NCC=[SiH2].O: barrier 69 ± 1 kcal/mol; energy change 27 ± 1 kcal/mol
- NCC(=O)[SiH3].[H][H]: barrier 92 ± 1 kcal/mol; energy change 24 ± 1 kcal/mol

Start: CN[C@H]1C=C(C)[C@@H]1C#N
- CN/C=C/C(C)=C/C#N: barrier 19 ± 1 kcal/mol; energy change -18 ± 1 kcal/mol
- CN/C=C\C(C)=C/C#N: barrier 45 ± 1 kcal/mol; energy change -14 ± 1 kcal/mol
- C[C@@H]1[C@H](C#N)[C@@H]2[C@H]1N2C: barrier 83 ± 1 kcal/mol; energy change 13 ± 1 kcal/mol

Start: COC(C)C(=O)CBr
- C/C=C(/O)CBr.C=O: barrier 57 ± 1 kcal/mol; energy change 18 ± 1 kcal/mol
- C/C=C(\O)CBr.C=O: barrier 58 ± 1 kcal/mol; energy change 16 ± 1 kcal/mol
- COC(C)/C(O)=C\Br: barrier 66 ± 1 kcal/mol; energy change 7 ± 1 kcal/mol
- CO/C(C)=C(/O)CBr: barrier 71 ± 1 kcal/mol; energy change 6 ± 1 kcal/mol
- C.CC(=O)C(=O)CBr: barrier 86 ± 2 kcal/mol; energy change -3 ± 1 kcal/mol
- CBr.COC(C)=C=O: barrier 88 ± 1 kcal/mol; energy change 35 ± 1 kcal/mol